Calculated reaction energies (gas phase, electronic energies; products apart; closed-shell steps only; from a machine-learned potential)

From C[C@H](C[C@H](S)Cl)SCO

| product | reaction energy (kcal/mol) | kind |
|---|---|---|
| CC(CC=S)SCO.Cl | +17.0 ± 0.6 | loss of hydrogen chloride |
| CC(/C=C/S)SCO.Cl | +17.1 ± 0.6 | loss of hydrogen chloride |
| C=CCC(S)Cl.OCS | +25.5 ± 0.6 |  |
| CC(/C=C/Cl)SCO.S | +21.3 ± 0.6 | loss of hydrogen sulfide |

---

From C=COCOC=C

| product | reaction energy (kcal/mol) | kind |
|---|---|---|
| C=COC=C.C=O | +15.1 ± 0.3 | loss of formaldehyde |
| C=[C-][O+]=C.CC=O | +73.1 ± 0.3 | loss of acetaldehyde |
| C=C.C=COC=O | -3.5 ± 0.3 | loss of ethylene |

---

From CC[C@](C)(O)[C@H](S)CO

| product | reaction energy (kcal/mol) | kind |
|---|---|---|
| C/C=C(/C)C(S)CO.O | +14.5 ± 0.7 | loss of water |
| CC/C(C)=C(\S)CO.O | +13.3 ± 0.6 | loss of water |
| C=C(S)C(C)(O)CC.O | +10.8 ± 0.6 | loss of water |
| CCC(C)(O)/C=C/O.S | +17.8 ± 0.6 | loss of hydrogen sulfide |
| C.CCC(=O)C(S)CO | +4.8 ± 0.6 | loss of methane |
| CC.CC(=O)C(S)CO | +7.5 ± 0.6 | loss of ethane |
| CCC(C)=O.OCCS | +9.2 ± 0.6 |  |